Ring closure (ring of 6), calculated (electronic energies, gas phase; ±3 kJ/mol)

reaction energy, barrier in kJ/mol
CC=C=NCSC1CCN1 → C/C=C1/[N-]CSC2CC[NH+]12: 89, 100
CC#C/N=C(\C=C/F)CC → CCC1=CC(F)C(C)=C=N1: 16, 139
C/C(=C/N)SC1=CC1 → CC1=C[NH2+]C2C[C-]2S1: 135, 139
C=C1CCC(N)C1=C=C=S → NC1CCC2=C1C#CSC2: 109, 156